Calculated reaction path (gas phase, electronic energies; from a machine-learned potential, ±0.5 kcal/mol)

CC1SNOC1=O → CC1=C(O)ONS1 ([1,3] hydrogen shift)

12
reactant, positions in Å
C 0.4 -1.2 -0.9
C -0.3 -0.6 0.3
S -1.8 0.4 -0.0
N -0.6 1.7 -0.3
O 0.4 1.6 0.8
C 0.6 0.3 1.1
O 1.4 -0.0 1.8
H -0.3 -1.9 -1.5
H 0.6 -0.3 -1.6
H 1.3 -1.7 -0.7
H -0.6 -1.4 1.0
H -1.1 2.6 -0.1

12
transition state, 77.5 kcal/mol above the reactant
C 0.2 -1.2 -1.0
C -0.4 -0.6 0.2
S -1.8 0.5 -0.1
N -0.6 1.8 -0.3
O 0.3 1.6 0.8
C 0.4 0.3 1.0
O 1.1 -0.3 1.8
H -0.4 -2.0 -1.4
H 0.4 -0.5 -1.8
H 1.2 -1.6 -0.7
H 0.3 -1.2 1.5
H -1.0 2.7 -0.0

12
product, 26.9 kcal/mol relative to the reactant
C -0.1 -1.5 -0.9
C -0.2 -0.2 -0.3
S -1.6 0.9 -0.7
N -0.6 2.2 -0.0
O 0.1 1.6 1.1
C 0.5 0.4 0.7
O 1.5 -0.0 1.4
H -0.9 -2.2 -0.7
H 0.1 -1.4 -2.0
H 0.8 -2.0 -0.5
H 1.6 -1.0 1.3
H -1.3 2.8 0.4

Changing bonds at start, saddle and product (Å; atoms numbered as listed): C2–H11 1.09, 1.57, 2.55; O7–H11 2.65, 1.24, 0.96